Computed barriers and reaction energies (gas phase, no zero-point energy; reactants and products apart; closed-shell steps only; from a machine-learned potential)

C=C(C)P(C)C([CH2:3][N:2]=[CH2:1])=[CH2:4]>>C=C(C)P(C)C(=[CH2:3])[CH3:4].[CH:1]#[N:2]
broken C1–H5, N2–C3; formed C4–H5
Ea = 189 ± 3 kJ/mol, ΔE -1 ± 3 kJ/mol

C=N[CH2:1]C(P(C)C(=C)C)=[CH2:2]>>C=N/[CH:1]=C(\P(C)C(=C)C)[CH3:2]
broken C1–H3; formed C2–H3
Ea = 313 ± 3 kJ/mol, ΔE -20 ± 3 kJ/mol

C=NCC(P(C)[C:2](C)=[CH2:3])=[CH2:1]>>C=NCC1=[CH:1][CH2:3][CH:2](C)P1C
broken C1–H4; formed C1–C3, C2–H4
Ea = 424 ± 3 kJ/mol, ΔE -81 ± 3 kJ/mol

C=[C:1]([OH:2])[S:3]C(C)N(C)CC>>C=[C:1]=[O:2].CCN(C)C(C)[SH:3]
broken C1–S3, O2–H4; formed S3–H4
Ea = 193 ± 3 kJ/mol, ΔE 56 ± 3 kJ/mol

CCN(C)C(C)SC(=[CH2:1])[OH:2]>>CCN(C)C(C)SC([CH3:1])=[O:2]
broken O2–H3; formed C1–H3
Ea = 226 ± 3 kJ/mol, ΔE -74 ± 3 kJ/mol

C=C(O)SC(C)[N:1](C)[CH2:2][CH3:3]>>C=C(O)SC(C)[NH:1]C.[CH2:2]=[CH2:3]
broken N1–C2, C3–H4; formed N1–H4
Ea = 302 ± 3 kJ/mol, ΔE 90 ± 3 kJ/mol

CCN(C)C(C)S[C:2](=[CH2:1])[OH:3]>>CCN(C)C(C)S[C:2]#[CH:1].[OH2:3]
broken C1–H4, C2–O3; formed O3–H4
Ea = 359 ± 3 kJ/mol, ΔE 122 ± 3 kJ/mol

CC(S[C:2](O)=[CH2:1])N(C)[CH2:3]C>>C[C@H]1S[C@H:2](O)[CH2:1][C@@H:3](C)N1C
broken C3–H4; formed C1–C3, C2–H4
Ea = 477 ± 3 kJ/mol, ΔE -75 ± 3 kJ/mol

CC(N(C)[PH2:4])=[CH2:3].NC(C#[C:2]Cl)=[CH2:1]>>C/C(=[N+](/C)[PH-:4])[CH2:3][C:2](Cl)=C=C(N)[CH3:1]
broken P4–H5; formed C1–H5, C2–C3
Ea = 87 ± 4 kJ/mol, ΔE -91 ± 4 kJ/mol

CN(P)[C:4](C)=[CH2:3].NC(C#[C:2]Cl)=[CH2:1]>>CN(P)[C:4]1(C)[CH2:1]C(N)=C=[C:2](Cl)[CH2:3]1
formed C1–C4, C2–C3
Ea = 97 ± 4 kJ/mol, ΔE -110 ± 4 kJ/mol

C=C(N)[C:1]#[C:2]Cl.CN(P)C(=[CH2:3])[CH3:4]>>C=C(N)/[C:1](=[CH:2]\Cl)[CH2:3]C(N(C)P)=[CH2:4]
broken C4–H5; formed C1–C3, C2–H5
Ea = 127 ± 4 kJ/mol, ΔE -182 ± 4 kJ/mol

CN(P)[C:4](C)=[CH2:3].ClC#CC(=[CH2:1])[NH2:2]>>CN(P)[C:4](C)([CH2:1]C(C#CCl)=[NH:2])[CH3:3]
broken N2–H5; formed C1–C4, H5–C3
Ea = 132 ± 4 kJ/mol, ΔE -79 ± 4 kJ/mol

CN(P)C(=[CH2:3])[CH3:4].N[C:2](C#CCl)=[CH2:1]>>CN(P)C([CH2:3][C:2](N)(C#CCl)[CH3:1])=[CH2:4]
broken C4–H5; formed C1–H5, C2–C3
Ea = 162 ± 4 kJ/mol, ΔE -77 ± 4 kJ/mol

C=C(C#CCl)[NH2:1].CN(P)[C:3](C)=[CH2:2]>>C=C(C#CCl)[NH:1][C:3](C)(N(C)P)[CH3:2]
broken N1–H4; formed N1–C3, H4–C2
Ea = 173 ± 4 kJ/mol, ΔE -60 ± 4 kJ/mol

CC(S)[CH2:1][CH:2]=S.CCSCN[NH2:3]>>CC(S)[CH3:1].CCSCN[NH:3][CH:2]=S
broken C1–C2, N3–H4; formed C1–H4, C2–N3
Ea = 303 ± 4 kJ/mol, ΔE -51 ± 4 kJ/mol

OCC1CC[PH:3]1.O[N:2]=C=[NH:1]>>OCC1CC[PH2:3]1[N:2](O)C#[N:1]
broken N1–H4; formed N2–P3, H4–P3
Ea = 91 ± 3 kJ/mol, ΔE 0 ± 3 kJ/mol

N=[C:1]=[N:2]O.OCC1CC[PH:3]1>>N=[C:1]([NH:2]O)[P:3]1CCC1CO
broken P3–H4; formed C1–P3, N2–H4
Ea = 169 ± 3 kJ/mol, ΔE -138 ± 3 kJ/mol

OC[CH:3]1CC[PH:4]1.ON=[C:2]=[NH:1]>>OC[CH:3]1CC[PH:4][NH:1]/[C:2]1=N\O
broken C3–P4; formed N1–P4, C2–C3
Ea = 243 ± 9 kJ/mol, ΔE -268 ± 3 kJ/mol

OC[CH:2]1CC[PH:3]1.ON=C=[NH:1]>>OC[CH2:2]CC[PH:3][N:1]=C=NO
broken N1–H4, C2–P3; formed N1–P3, H4–C2
Ea = 245 ± 3 kJ/mol, ΔE -108 ± 3 kJ/mol

O=[C:4]1C=[C:3]1[S:2][NH2:1]>>O=[C:4]=C[C:3]([NH2:1])=[S:2]
broken N1–S2, C3–C4; formed N1–C3
Ea = 208 ± 9 kJ/mol, ΔE -196 ± 2 kJ/mol

C1=[C:2](S[NH2:1])C1=[O:3]>>C1=C([OH:3])[C:2]12S[NH:1]2
broken N1–H4; formed N1–C2, O3–H4
Ea = 261 ± 2 kJ/mol, ΔE 132 ± 2 kJ/mol